Loss of water, calculated reaction energy and barrier (electronic energies, gas phase; products apart; closed-shell steps only; from a machine-learned potential)

(reaction energy, barrier; kJ/mol)
CSSC(C)(N)N(C)O | C=NC(C)(N)SSC.O | -96 ± 3 | 246 ± 3
N[C@@H](O)[C@@H]1CO[C@]1(F)Cl | N=C[C@@H]1CO[C@]1(F)Cl.O | 61 ± 3 | 249 ± 3
CC1(C(C)(O)ON)CC1 | C=C(ON)C1(C)CC1.O | 89 ± 3 | 270 ± 3
CSC1(C)CC(=O)PN(O)C1 | CSC1(C)CN=PC(=O)C1.O | -107 ± 3 | 187 ± 3
C[C@@]1(O)CC[C@@H](CS)N1 | CC1=NC(CS)CC1.O | 27 ± 3 | 201 ± 3
CC[C@@](C)(Cl)[C@@H](CO)NC | C=C(NC)C(C)(Cl)CC.O | 20 ± 3 | 323 ± 3
C/C(O)=C1\O[Si@@H]1[C@H](C)N | C=C=C1O[Si@@H]1[C@H](C)N.O | 122 ± 3 | 355 ± 3
CC(Cl)(ON)C(=N)O | CC(Cl)(C#N)ON.O | 58 ± 2 | 279 ± 2
CC(C)/N=C(\C(=N)Cl)C(C)O | C=C/C(=N/C(C)C)C(=N)Cl.O | 64 ± 3 | 300 ± 3
CNSN(C)O | C=NSNC.O | -98 ± 2 | 210 ± 9
C=C(OC)C(CN)OO | C=C(OC)C(=O)CN.O | -249 ± 3 | 280 ± 3
C/C=C1\CPN(O)C1 | C/C=C1/CN=PC1.O | -108 ± 2 | 208 ± 2
CON(C)C(C)(O)O | CON(C)C(C)=O.O | -3 ± 2 | 181 ± 2
CC(O)=C=S | C=C=C=S.O | 87 ± 2 | 330 ± 1
CCCCN(O)CCO | CCCC/N=C/CO.O | -105 ± 3 | 273 ± 3